Isomers by computed energy, kcal/mol (gas phase, no zero-point energy; best shapes found)

isomer,energy
C#CCO/C(C#[N+][S-])=C/C,0.0
C=C=C[C@@]1(N=S)C(=O)[C@H]1C,14.6 ± 2.1
C#CCOC1=C(C)C/1=N\S,25.9 ± 2.1
C#CCOC1=CC/1=N\SC,30.4 ± 2.1
C#CCOC1=C(N=S)C1C,43.6 ± 2.1

isomer,energy
OC1C=NNCC1,0.0
CCN/N=C\C=O,5.0 ± 0.5
C=N/N=C\C(C)O,13.9 ± 0.5
OC1C[CH-][NH+]=NC1,17.5 ± 0.5
OC1[C]NNCC1,38.6 ± 0.5
OC1=C[N-][NH2+]CC1,39.3 ± 0.5

isomer,energy
C[C@@H]1[C@@H]2N=CO[C@@]1(Cl)[C@@H]2N,0.0
C=C[C@@]1(Cl)OCN=C[C@H]1N,2.7 ± 0.7
C=C[C@@]1(Cl)OCN[C@H]2N[C@H]21,17.7 ± 0.7

isomer,energy
C=C1CCOC1(N)F,0.0
N=C(F)C1CCOC1,2.6 ± 0.6
C=C(CCO)C(=N)F,8.4 ± 0.6
N/C(F)=C1/CCOC1,12.3 ± 0.6

isomer,energy
CC(C#N)C(=O)Br,0.0
C/C(C#N)=C(/O)Br,11.2 ± 0.5
CC(=C=N)C(=O)Br,15.4 ± 0.5
CC(=C=O)C(=N)Br,15.9 ± 0.5
CC1(C(=O)Br)C=N1,35.5 ± 0.5
CC1=C(Br)OC1=N,39.4 ± 0.5

isomer,energy
CCC(C)(F)B(C)C,0.0
CBCC(C)(F)CC,6.1 ± 0.6
CBC(C)C(C)(C)F,7.2 ± 0.6
CBC(C)(CC)CF,15.2 ± 0.6